Calculated relative energies of isomers, kJ/mol (electronic energies, gas phase; best shapes found; ±2 kJ/mol)

CN(C)/C=C(\[O-])CO  0
CN(C)C/C([O-])=C\O  43
CN(C)CC(=O)C[O-]  47
[CH2-]OC(=O)CN(C)C  142
[CH2-]N(C)CC(=O)CO  176
CN(C)[CH-]C1(O)CO1  232

CCC(C)[SiH2]C[SiH3]  0
CCC(C)([SiH3])[SiH2]C  8
CCC(C)([SiH3])C[SiH3]  57

[O-]/C(=C/Cc1ccccc1)CO  0
O=C(C[O-])CCc1ccccc1  33
[O-]/C(=C/O)CCc1ccccc1  54
O=C(CO)C[CH-]c1ccccc1  56
C=C([O-])COCc1ccccc1  71
O=[C-]COCCc1ccccc1  200

CO/C([O-])=C/C(=O)CO  0
CO/C([O-])=C\C(=O)CO  7
COC(=O)C/C([O-])=C\O  124
COC(=O)CC(=O)C[O-]  125